Calculated relative energies of isomers, kcal/mol (gas phase, no zero-point energy; best shapes found)

NO/C=C1/CCC(N)=N1 < N=C1CC/C(=C/ON)N1 < [NH-]OCC1=[N+]=C(N)CC1 < NOCC1=N[C@]2(N)C[C@H]12
0.0, 0.5 ± 0.6, 42.4 ± 2.1, 52.3 ± 0.7

---

CCC1=CCC(Br)=C1 < C/C=C(\C#CBr)CC < C=CC(C#CBr)CC
0.0, 36.7 ± 0.6, 43.4 ± 0.6